Isomers, calculated energies in kcal/mol (gas phase, no zero-point energy; best shapes found; machine-learned potential, ±0.7 kcal/mol)

CC/C(=C(/O)CN)C(Br)C=O  0.0
CC/C(C(=O)CN)=C(\Br)CO  2.0
CC[C@@]1([C@H](Br)CO)NCC1=O  9.6
CC/C(=C(/O)CN)C1(Br)CO1  21.4

---

C[C@@]12CC[C@@H](C1)NC(=O)C2  0.0
C[C@@]12CC(=O)[C@@H](C1)[C@H](N)C2  17.4
C[C@@]1(C=C=O)CC[C@H](N)C1  37.9
CCC(C)(C=C=O)CC=N  48.8
CC(C)(C=C=O)CCC=N  49.0
C[C@@]1(C#CO)CC[C@H](N)C1  69.0

---

COC(N)(O)OC  0.0
CONC(O)OC  45.5
COC(NO)OC  48.3

---

CSC1CCC(=O)N1  0.0
CSC1CCC(O)=N1  10.8
CCC(N=C=O)SC  11.6
CSC1CC=C(O)N1  27.9